Calculated reactions (gas phase, no zero-point energy; relative to the pair in contact; ±0.04 eV)

C=[N+]([O-])[O-].Clc1ccc(CBr)cc1
* C=[N+]([O-])OCc1ccc(Cl)cc1.[Br-], barrier 0.50 eV  (substitution at carbon)
* C[N+](=O)[O-].Clc1ccc([CH-]Br)cc1, barrier 1.13 eV  (hydrogen transfer between molecules)
* C=C1C=CC(Cl)(O[N+](=C)[O-])C=C1.[Br-], barrier 1.22 eV
* C[N+](=O)[O-].Clc1c[c-]c(CBr)cc1, barrier 1.36 eV  (hydrogen transfer between molecules)